Lowest calculated barriers found (gas phase, no zero-point energy; products apart; closed-shell steps only)

Reactions of C=C(O)C(S)(Cl)/C=N/C

| product | barrier (kJ/mol) | reaction energy (kJ/mol) | kind |
|---|---|---|---|
| C=C(O)C(=S)/C=N/C.Cl | 128 ± 3 | 24 ± 3 | loss of hydrogen chloride |
| CN1CC(O)=C(S)C1Cl | 194 ± 3 | -75 ± 3 |  |
| C=N[C@H]1[C@@](C)(O)[C@]1(S)Cl | 247 ± 3 | 42 ± 3 |  |
| C=N/C=C(/Cl)C(=C)O.S | 277 ± 9 | 53 ± 3 | loss of hydrogen sulfide |

Reactions of C/C(=C/C(=O)O)NCN

| product | barrier (kJ/mol) | reaction energy (kJ/mol) | kind |
|---|---|---|---|
| C/C(N)=C/C(=O)O.C=N | 284 ± 3 | 74 ± 3 |  |

Reactions of C/C(S)=C/CNO

| product | barrier (kJ/mol) | reaction energy (kJ/mol) | kind |
|---|---|---|---|
| CC(=S)CCNO | 152 ± 2 | -11 ± 2 |  |
| C/C(S)=C/C=N.O | 246 ± 2 | -122 ± 2 | loss of water |

Reactions of CCC1(C)CCBCC1

| product | barrier (kJ/mol) | reaction energy (kJ/mol) | kind |
|---|---|---|---|
| CC[C@]1(C)CCB[C@H]1C | 212 ± 3 | 17 ± 3 |  |
| CCC1(C)CCB(C)C1 | 321 ± 3 | -38 ± 3 |  |
| C=CBCCC(C)CC | 391 ± 3 | 79 ± 3 |  |
| CCCC1(C)CBCC1 | 454 ± 3 | 13 ± 3 |  |

Reactions of C/C=C1/CSSCS1

| product | barrier (kJ/mol) | reaction energy (kJ/mol) | kind |
|---|---|---|---|
| [CH2-][S+]1SCC(=S)C1C | 194 ± 2 | 171 ± 2 | [2,3] sigmatropic shift |
| C=CC(=C)SCSS | 207 ± 9 | 80 ± 2 |  |
| C=CC(=S)CSSC | 246 ± 3 | 57 ± 2 |  |
| C/C=C(/CS)SC=S | 300 ± 3 | 68 ± 2 |  |
| C/C=C(/C=S)SCS | 306 ± 2 | 82 ± 2 |  |
| C=S.CC1SCC1=S | 312 ± 9 | 182 ± 2 |  |
| C/C=C1/[CH-]SSC[SH+]1 | 327 ± 2 | 288 ± 2 | hydrogen shift |
| C/C=C/CSSC=S | 336 ± 9 | 46 ± 2 |  |

Reactions of C/C(S)=N/N(C#C[SiH2]S)CO

| product | barrier (kJ/mol) | reaction energy (kJ/mol) | kind |
|---|---|---|---|
| CC1=NN(CO)/C(=C\[SiH2]S)S1 | 86 ± 3 | -166 ± 3 |  |
| C/C(S)=N/N=C=C[SiH2]S.C=O | 163 ± 3 | 32 ± 3 | loss of formaldehyde |
| C=O.CC(S)/N=N/C#C[SiH2]S | 233 ± 3 | 129 ± 3 | loss of formaldehyde |
| C/C(S)=[NH+]/N(C#C[SiH-]S)CO | 338 ± 9 | 266 ± 9 | [1,5] hydrogen shift |

Reactions of CC12C=CP1SC2

| product | barrier (kJ/mol) | reaction energy (kJ/mol) | kind |
|---|---|---|---|
| CC1=CC=PSC1 | 138 ± 9 | -71 ± 2 | ring opening |
| C=C(C)/C=C\P=S | 160 ± 2 | -12 ± 2 |  |
| CC1(C=S)CC=P1 | 242 ± 2 | 75 ± 2 |  |

Reactions of C=C(C)C(CO)SNO

| product | barrier (kJ/mol) | reaction energy (kJ/mol) | kind |
|---|---|---|---|
| CC1(C)ONSC1CO | 221 ± 3 | -57 ± 3 |  |
| C=C(C)C(S)CO.N=O | 242 ± 3 | 94 ± 9 |  |
| C=C(C)CSNO.C=O | 401 ± 3 | 68 ± 3 | loss of formaldehyde |